Loss of chloromethane, calculated reaction energy and barrier (gas phase, electronic energies; reactants and products apart; closed-shell steps only; from a machine-learned potential)

reaction energy, barrier in kJ/mol
CN(C)COCCl → CCl.CN(C)C=O: -45 ± 2, 371 ± 9
COCS(C)=O.Cl → C=O.CCl.CSO: 39 ± 2, 263 ± 2
C/C=N/C(Cl)(CC)OC → C/C=N/C(=O)CC.CCl: 5 ± 3, 294 ± 3
OCOCCl → CCl.O=CO: -43 ± 1, 352 ± 2
N#CCCOCCl → CCl.N#CCC=O: 38 ± 2, 366 ± 2
CC#CCOCCl → CC#CC=O.CCl: 31 ± 2, 371 ± 2